Computed reactions and their energies (gas phase, electronic energies; products apart; closed-shell steps only; machine-learned potential)

product, reaction energy (kcal/mol)

# C=C[C@H](Br)[C@H](C=N)C(=C)CO
C=C[C@H](Br)[C@H]1C(=C)CO[C@H]1N	-10.7 ± 0.8
C=CC(Br)/C(=C/N)C(=C)CO	-1.9 ± 0.8

# O=C1[C@H](O)[C@@]2(Cl)ON[C@@H]12
O=C[C@H](O)[C@]1(Cl)C=NO1	-14.8 ± 0.7

# COC(=C=O)C(C)=O
CO/C(C=O)=C1/CO1	31.6 ± 0.3
C=C(O)C(=C=O)OC	16.6 ± 0.3
C=O.CC(O)=C=C=O	18.5 ± 0.3
C=O.CC(=O)C#CO	36.8 ± 0.3
COC1=C(O)CC1=O	1.9 ± 0.3
CC(=C=C=O)OCO	4.4 ± 0.3

# CN=C=C(C)NC(C)(C)[SiH3]
C/N=C\C(C)=N.C=C(C)[SiH3]	4.1 ± 0.7
C/N=C(/[SiH2]C(C)C)C(C)=N	-26.1 ± 0.7
CC1=CN(C)[SiH2]C(C)(C)N1	-50.3 ± 0.7
C=C=C=NC.CC(C)(N)[SiH3]	31.1 ± 0.7

# PC1=C=C(Br)[C@H]2O[C@@H]2C1
O=C1CCC(P)=C=C1Br	-75.1 ± 0.6

# CC1COCN(O)S1
CC1COC=NS1.O	-32.3 ± 0.6
CC(S)COCN=O	17.4 ± 0.6
C=CC.C=O.ON=S	51.5 ± 0.6